Calculated barriers (gas phase, electronic energies; relative to separate molecules; closed-shell steps only)

Start: Cl[SiH2]c1ccco1.[CH2-][S+](C)C
1. C[S+](C)CC1([SiH2]Cl)C=C[CH-]O1; activation energy 30.2 ± 0.8 kcal/mol
2. [CH2-][S+](C)CC1C=CC([SiH2]Cl)O1; activation energy 64.5 ± 0.8 kcal/mol

* * *

Start: CC1CN1C.PN1CNC1
1. CCCNC.PN1C=NC1; activation energy 67.1 ± 2.1 kcal/mol

* * *

Start: C1=C2CN2OC1.C=C(NC)SC
1. CN[C@](C)(SC)[C@@H]1CON2C=C12; activation energy 50.2 ± 1.0 kcal/mol

* * *

Start: NCC(Cl)(Br)C1=NCC1
1. C=NC(=C)C(Cl)(Br)CN; activation energy 40.2 ± 0.6 kcal/mol
2. Br.NC/C(Cl)=C1/CC=N1; activation energy 52.6 ± 0.7 kcal/mol
3. Cl.N/C=C(\Br)C1=NCC1; activation energy 55.8 ± 0.7 kcal/mol
4. C=C.N#CC(Cl)(Br)CN; activation energy 58.7 ± 2.1 kcal/mol
5. Cl.NC/C(Br)=C1/CC=N1; activation energy 62.5 ± 0.6 kcal/mol
6. NCN1CC/C1=C(/Cl)Br; activation energy 74.2 ± 0.6 kcal/mol
7. C=N.ClC(Br)C1=NCC1; activation energy 103.8 ± 0.6 kcal/mol